Calculated reactions, lowest barriers found (gas phase, no zero-point energy; reactants and products apart; closed-shell steps only; from a machine-learned potential)

# O=C1CCCCN1O

| product | reaction energy (kJ/mol) | barrier (kJ/mol) |
|---|---|---|
| OC1=CCCCN1O | 97 ± 2 | 296 ± 2 |
| O.O=C1CCCC=N1 | -52 ± 2 | 310 ± 2 |
| C=CCC/C(O)=N/O | 91 ± 2 | 321 ± 2 |
| [O-]C1=CCCC[NH+]1O | 147 ± 2 | 323 ± 2 |
| O=CCCC/C=N/O | 101 ± 2 | 342 ± 2 |
| O=NCCCC[C]O | 385 ± 2 | 409 ± 2 |
| O=C1CCCN1CO | -129 ± 2 | 414 ± 9 |

# C[C@@]1(O)[C@@H]2CPN21

| product | reaction energy (kJ/mol) | barrier (kJ/mol) |
|---|---|---|
| C=CC(C)(O)N=P | -24 ± 2 | 123 ± 2 |
| CC1=NPCC1O | -136 ± 2 | 168 ± 9 |
| CC(=O)C1CPN1 | -94 ± 2 | 192 ± 9 |
| CC(=O)N1CCP1 | -147 ± 2 | 288 ± 2 |

# C=C/C=C/F.CC[C@@H]1S[C@H]1C

| product | reaction energy (kJ/mol) | barrier (kJ/mol) |
|---|---|---|
| C/C=C\[C@@H](F)S[C@@H](C)/C=C\C | -58 ± 3 | 220 ± 9 |
| C/C=C\[C@@H](F)[C@@H](C)[C@@H]1S[C@H]1C | -100 ± 3 | 220 ± 9 |

# C=C1CC(O)N1C

| product | reaction energy (kJ/mol) | barrier (kJ/mol) |
|---|---|---|
| C/N=C(\C)CC=O | -49 ± 2 | 189 ± 2 |
| C=C(C)N(C)C=O | -99 ± 2 | 236 ± 9 |